Computed reactions and barriers (electronic energies, gas phase; relative to separate molecules; ±1.8 kJ/mol)

C[C:2](C)(/[O+:1]=C/C(=O)O)[CH3:3] → C[CH:2](C)[CH2:3]/[O+:1]=C/C(=O)O (rearrangement): broken O1-C2, C3-H4; formed O1-C3, C2-H4; barrier 119 kJ/mol, energy change 42 kJ/mol

C1N2[C:3]1([CH2:2][F:1])[SiH2:4]2 → C1N([SiH2:4][F:1])[C:3]1=[CH2:2] (rearrangement): broken F1-C2, C3-Si4; formed F1-Si4; barrier 141 kJ/mol, energy change -254 kJ/mol

FC[C:1]12[CH2:2][N:3]1[SiH2:4]2 → FC[C:1]([N:3]=[CH2:2])=[SiH2:4] (rearrangement): broken C1-C2, N3-Si4; barrier 232 kJ/mol, energy change 31 kJ/mol

F[CH2:1][C:2]12C[N:3]1[SiH2]2 → F/[CH:1]=[C:2]1/C[NH:3][SiH2]1 (rearrangement): broken C1-H4, C2-N3; formed N3-H4; barrier 262 kJ/mol, energy change -122 kJ/mol

FCC12[CH2:1][N:2]1[SiH2:3]2 → FCC1([SiH3:3])[CH:1]=[N:2]1 (rearrangement): broken C1-H4, N2-Si3; formed Si3-H4; barrier 263 kJ/mol, energy change 36 kJ/mol

[SiH2]1N2[C:3]1([CH2:2][F:1])[CH2:4]2 → [SiH2]1N([CH2:4][F:1])[C:3]1=[CH2:2] (rearrangement): broken F1-C2, C3-C4; formed F1-C4; barrier 306 kJ/mol, energy change -36 kJ/mol

C=[C:1]=CC(C)C.C[S+](C)[CH2-:2] → [CH2-]/[C:1](=C\C(C)C)[CH2:2][S+](C)C (addition): formed C1-C2; barrier 93 kJ/mol, energy change -60 kJ/mol

CC(C)C=C=[CH2:1].C[S+](C)[CH2-:2] → CC(C)/C=[C-]\[CH2:1][CH2:2][S+](C)C (addition): formed C1-C2; barrier 151 kJ/mol, energy change 39 kJ/mol